Calculated barriers (electronic energies, gas phase; relative to separate molecules; closed-shell steps only)

reaction, barrier (kcal/mol)
C=C(S)C/N=C\O -> CC1(S)CN1C=O | 33 ± 1
C=C(S)C/N=C\O -> CC(=S)C/N=C\O | 58 ± 1
C=C(S)C/N=C\O -> C=C=S.C=NCO | 60 ± 1
CC(=C=NCO)CO -> C=O.CC(C#N)CO | 26 ± 1
CC(=C=NCO)CO -> C=O.CC#CNCO | 46 ± 1
CC(=C=NCO)CO -> C=O.CC(=C=N)CO | 52 ± 1
C=CN(C)C.OCCCN=C=S -> C[NH+](C)[CH-]CC(CO)CN=C=S | 72 ± 1
C=C1[C@@H](F)C=N[C@@H]1C -> C=C1C=CN=C1C.F | 64 ± 1
C=C1[C@@H](F)C=N[C@@H]1C -> C=CC(=C)C(F)C=N | 71 ± 1
C=C1[C@@H](F)C=N[C@@H]1C -> C=C1[C@@H](F)[C]N[C@@H]1C | 81 ± 1
C=C1[C@@H](F)C=N[C@@H]1C -> C.C=C1C=NC=C1F | 82 ± 1
C=C1[C@@H](F)C=N[C@@H]1C -> CC1=C(C)C(F)C=N1 | 105 ± 2